Calculated reactions and barriers (electronic energies, gas phase; reactants and products apart; closed-shell steps only; from a machine-learned potential)

CC(C)(F)C([NH2:1])=[S:2]>>CC(C)(F)C(=[NH:1])[SH:2]
broken N1-H3; formed S2-H3
reaction energy 56 ± 2 kJ/mol; Ea = 169 ± 2 kJ/mol

C[C:1](C([NH2:4])=[S:5])([CH3:2])[F:3]>>C[C:1](C(=[NH:4])[SH:5])=[CH2:2].[FH:3]
broken C1-F3, C2-H6, N4-H7; formed F3-H7, S5-H6
reaction energy 120 ± 2 kJ/mol; Ea = 284 ± 2 kJ/mol

C[C:1](F)([CH3:2])[C:3](N)=[S:4]>>C[C@@:1]1(F)[C@:3](N)([CH3:2])[S:4]1
broken C1-C2; formed C1-S4, C2-C3
reaction energy 76 ± 2 kJ/mol; Ea = 337 ± 2 kJ/mol

C[C:1](F)(C(N)=[S:3])[CH3:2]>>C/[C:1](F)=C(/N)[S:3][CH3:2]
broken C1-C2; formed C2-S3
reaction energy 94 ± 2 kJ/mol; Ea = 392 ± 9 kJ/mol

C[SiH2]NS[CH:1]([CH3:2])[Br:3]>>C[SiH2]NS[CH:1]=[CH2:2].[BrH:3]
broken C1-Br3, C2-H4; formed Br3-H4
reaction energy 91 ± 2 kJ/mol; Ea = 163 ± 2 kJ/mol

C[SiH2][NH:1][S:2][CH:3](C)[Br:4]>>C[SiH2][NH:1][CH:3](C)[S:2][Br:4]
broken N1-S2, C3-Br4; formed N1-C3, S2-Br4
reaction energy -21 ± 2 kJ/mol; Ea = 188 ± 2 kJ/mol

C[SiH2][NH:1][S:2][CH:3](C)Br>>C[C:3](Br)=[S:2].C[SiH2][NH2:1]
broken N1-S2, C3-H4; formed N1-H4
reaction energy 44 ± 2 kJ/mol; Ea = 252 ± 2 kJ/mol

C[SiH2]N[S:1][CH:2](Br)[CH3:3]>>Br[CH:2]=[CH2:3].C[SiH2]N[SH:1]
broken S1-C2, C3-H4; formed S1-H4
reaction energy 128 ± 2 kJ/mol; Ea = 263 ± 2 kJ/mol

CC(Br)[S:3][NH:2][SiH2:1]C>>C[C@@H](Br)[S:3][Si@H:1](C)[NH2:2]
broken Si1-H4, N2-S3; formed Si1-S3, N2-H4
reaction energy -145 ± 2 kJ/mol; Ea = 306 ± 2 kJ/mol

CC1[CH:1]=C[O:2][C:3]1=C=S>>C[C@H]1[C@@H:1](C=[O:2])[C:3]1=C=S
broken O2-C3; formed C1-C3
reaction energy 36 ± 2 kJ/mol; Ea = 209 ± 9 kJ/mol

C(=[C:3]1OC=C[CH:2]1[CH3:1])=[S:4]>>C(#[C:3]O/C=C\[CH:2]=[CH2:1])[SH:4]
broken C1-H5, C2-C3; formed S4-H5
reaction energy 145 ± 2 kJ/mol; Ea = 258 ± 2 kJ/mol

C[CH:1]1C=COC1=[C:2]=S>>C[c:1]1ccoc1[CH:2]=S
broken C1-H3; formed C2-H3
reaction energy -137 ± 2 kJ/mol; Ea = 263 ± 3 kJ/mol

OC(/C=C\[SH:2])=[S:1]>>O/C(=C/C=[S:2])[SH:1]
broken S2-H3; formed S1-H3
reaction energy 42 ± 2 kJ/mol; Ea = 45 ± 2 kJ/mol

S/C=C\C([OH:1])=[S:2]>>S/C=C\C(=[O:1])[SH:2]
broken O1-H3; formed S2-H3
reaction energy -5 ± 2 kJ/mol; Ea = 122 ± 2 kJ/mol

S=[C:2](/C=C\[SH:3])[OH:1]>>S=[C:2]=CC=[S:3].[OH2:1]
broken O1-C2, S3-H4; formed O1-H4
reaction energy 120 ± 2 kJ/mol; Ea = 157 ± 2 kJ/mol

OC(=[S:1])/[CH:2]=C\S>>OC([SH:1])=[C:2]=CS
broken C2-H3; formed S1-H3
reaction energy 150 ± 2 kJ/mol; Ea = 291 ± 2 kJ/mol

CCN(C)C[CH:1]([NH2:2])[OH:3]>>CCN(C)C[CH:1]=[O:3].[NH3:2]
broken C1-N2, O3-H4; formed N2-H4
reaction energy 55 ± 2 kJ/mol; Ea = 175 ± 2 kJ/mol

CC[N:1](C)[CH2:2][CH:3](N)[OH:4]>>CC[NH+:1](C)[CH2-:2].N[CH:3]=[O:4]
broken C2-C3, O4-H5; formed N1-H5
reaction energy 249 ± 2 kJ/mol; Ea = 206 ± 2 kJ/mol

CCN(C)[CH2:1][CH:2](N)[OH:3]>>CCN(C)/[CH:1]=[CH:2]\N.[OH2:3]
broken C1-H4, C2-O3; formed O3-H4
reaction energy 58 ± 2 kJ/mol; Ea = 237 ± 2 kJ/mol

CCN(C)C[CH:1]([NH2:2])[OH:3]>>CCN(C)C[CH:1]=[NH:2].[OH2:3]
broken C1-O3, N2-H4; formed O3-H4
reaction energy 64 ± 2 kJ/mol; Ea = 248 ± 2 kJ/mol

CCN(C)[CH2:1][CH:2](O)[NH2:3]>>CCN(C)/[CH:1]=[CH:2]\O.[NH3:3]
broken C1-H4, C2-N3; formed N3-H4
reaction energy 87 ± 2 kJ/mol; Ea = 286 ± 2 kJ/mol

CCN(C)[CH2:1][CH:2](N)[OH:3]>>CCN(C)[CH3:1].N[CH:2]=[O:3]
broken C1-C2, O3-H4; formed C1-H4
reaction energy 10 ± 2 kJ/mol; Ea = 340 ± 2 kJ/mol

CP1CCS[SiH2:1][C:2]1(C)[F:3]>>CP1CCS[Si@H:1]([F:3])[C@@H:2]1C
broken Si1-H4, C2-F3; formed Si1-F3, C2-H4
reaction energy -240 ± 3 kJ/mol; Ea = 151 ± 3 kJ/mol

CP1C(C)(F)[SiH2][S:3][CH2:2][CH2:1]1>>CP(C(C)(F)[SiH2][SH:3])[CH:1]=[CH2:2]
broken C1-H4, C2-S3; formed S3-H4
reaction energy 78 ± 3 kJ/mol; Ea = 291 ± 3 kJ/mol

CP1CCS[SiH2:1][C:2]1(C)[F:3]>>CP1CCS[SiH:1]=[C:2]1C.[FH:3]
broken Si1-H4, C2-F3; formed F3-H4
reaction energy 100 ± 3 kJ/mol; Ea = 302 ± 3 kJ/mol

CP1C[CH2:1][S:2][SiH2:3]C1(C)F>>CP(C[CH3:1])C(C)(F)[SiH:3]=[S:2]
broken C1-S2, Si3-H4; formed C1-H4
reaction energy 47 ± 3 kJ/mol; Ea = 329 ± 9 kJ/mol

C=C(CC)/C([CH3:1])=[N:2]\C>>C=C(CC)C(=[CH2:1])[NH:2]C
broken C1-H3; formed N2-H3
reaction energy 3 ± 2 kJ/mol; Ea = 263 ± 2 kJ/mol

CC[C:2](/C(=N\C)[CH3:3])=[CH2:1]>>CC[C:2]1([CH3:1])/C(=N\C)[CH2:3]1
broken C3-H4; formed C1-H4, C2-C3
reaction energy 77 ± 2 kJ/mol; Ea = 314 ± 2 kJ/mol

C=[C:1](/C(C)=N\[CH3:3])[CH2:2]C>>C=[C:1]=C(C)N=[CH2:3].C[CH3:2]
broken C1-C2, C3-H4; formed C2-H4
reaction energy 156 ± 2 kJ/mol; Ea = 375 ± 2 kJ/mol

C[B:1]1C[CH2:2]1.NC1PCC[CH2:3]1>>C[B:1](C[CH3:2])[C@@H:3]1CCP[C@@H]1N
broken B1-C2, C3-H4; formed B1-C3, C2-H4
reaction energy -172 ± 3 kJ/mol; Ea = 67 ± 3 kJ/mol